Computed reactions and barriers (gas phase, no zero-point energy; reactants and products apart; closed-shell steps only)

reactant: [SiH3]/[CH:3]=C/[CH2:2][NH2:1]
product: [SiH3][CH:3](C=[CH2:2])[NH2:1]
bonds: broken N1–C2; formed N1–C3
reaction energy: +3.8 ± 0.3 kcal/mol
barrier: 72.9 ± 2.0 kcal/mol

reactant: NC/[CH:1]=C/[SiH3:2]
product: NC[C:1]1=C[SiH2:2]1.[H:3][H:4]
bonds: broken C1–H3, Si2–H4; formed C1–Si2, H3–H4
reaction energy: +48.3 ± 0.3 kcal/mol
barrier: 95.9 ± 0.4 kcal/mol

reactant: [SiH3]/C=C/[CH2:2][NH2:1]
product: [H:3][H:4].[SiH3]/C=C/[CH:2]=[NH:1]
bonds: broken N1–H3, C2–H4; formed H3–H4
reaction energy: +28.1 ± 0.4 kcal/mol
barrier: 106.3 ± 0.3 kcal/mol

* * *

reactant: CC(C)=C1SC(=[S:1])[PH:2][Si]1(C)P
product: CC(C)=C1SC([SH:1])=[P:2][Si]1(C)P
bonds: broken P2–H3; formed S1–H3
reaction energy: +0.7 ± 0.8 kcal/mol
barrier: 34.0 ± 0.8 kcal/mol

reactant: CC([CH3:1])=[C:2]1S[C:3](=[S:4])P[Si]1(C)P
product: CC(=[CH2:1])[C@:2]12S[C@@:3]1([SH:4])P[Si@]2(C)P
bonds: broken C1–H5; formed C2–C3, S4–H5
reaction energy: +22.0 ± 0.8 kcal/mol
barrier: 48.4 ± 0.8 kcal/mol

reactant: CC(C)=C1S[C:1](=[S:2])[PH:3][Si]1(C)P
product: CC(C)=C1S[C@@H:1]2[S:2][P:3]2[Si@]1(C)P
bonds: broken P3–H4; formed C1–H4, S2–P3
reaction energy: -10.2 ± 0.8 kcal/mol
barrier: 49.1 ± 2.1 kcal/mol

reactant: CC(C)=C1[Si](C)(P)[PH:3][C:2](=S)[S:1]1
product: CC(C)=C([Si](C)(P)[P:3]=[C:2]=S)[SH:1]
bonds: broken S1–C2, P3–H4; formed S1–H4
reaction energy: +13.3 ± 0.8 kcal/mol
barrier: 52.7 ± 0.8 kcal/mol

reactant: CC(C)=C1SC(=S)[PH:1][Si:2]1(C)[PH2:3]
product: CC(C)=C(SC(=S)[PH2:1])[Si:2](C)=[PH:3]
bonds: broken P1–Si2, P3–H4; formed P1–H4
reaction energy: +33.7 ± 0.8 kcal/mol
barrier: 58.1 ± 0.8 kcal/mol

reactant: C[C:1](C)=C1SC(=[S:2])[PH:3][Si:4]1(C)P
product: C[C:1]1(C)/C(=[Si:4](/C)P)SC(=[PH:3])[S:2]1
bonds: broken P3–Si4; formed C1–S2
reaction energy: +35.0 ± 0.8 kcal/mol
barrier: 64.3 ± 1.0 kcal/mol

* * *

reactant: C/[N:1]=N/C=C\[PH2:2].CC(C)[CH:3]=C=[NH:4]
product: CC(C)[CH2:3]C#[N:4].C[NH:1]/N=C/C=[PH:2]
bonds: broken P2–H5, N4–H6; formed N1–H6, H5–C3
reaction energy: -32.2 ± 0.8 kcal/mol
barrier: 21.0 ± 0.9 kcal/mol

* * *

reactant: CO/C(C#[CH:1])=C1\[O:2][SiH2:3]1
product: COC1=C=[CH:1][SiH2:3]C1=[O:2]
bonds: broken O2–Si3; formed C1–Si3
reaction energy: +0.5 ± 0.6 kcal/mol
barrier: 39.5 ± 0.6 kcal/mol

reactant: C#C/C(OC)=[C:1]1/O[SiH2:2]1
product: C#C/C(OC)=[CH:1]/[O+]=[SiH-:2]
bonds: broken C1–Si2, Si2–H3; formed C1–H3
reaction energy: -4.2 ± 0.6 kcal/mol
barrier: 43.5 ± 0.7 kcal/mol

reactant: C#C/C(O[CH3:1])=[C:2]1/O[SiH2]1
product: C#C[C-]([O+]=[CH2:1])[CH:2]1O[SiH2]1
bonds: broken C1–H3; formed C2–H3
reaction energy: +35.6 ± 0.6 kcal/mol
barrier: 81.1 ± 2.1 kcal/mol